Calculated reactions and barriers (gas phase, no zero-point energy; from a machine-learned potential)

reactant: Nc1ccc([N:1]2C[CH:2]2[SH:3])cc1
product: Nc1ccc([NH:1]C[CH:2]=[S:3])cc1
bonds: broken N1–C2, S3–H4; formed N1–H4
reaction energy: -11.3 ± 0.8 kcal/mol
barrier: 30.2 ± 0.8 kcal/mol

reactant: Nc1ccc([N:1]2C[CH:2]2[SH:4])[cH:3]c1
product: NC1=C[CH2:3]/C(=[N:1]\C[CH:2]=[S:4])C=C1
bonds: broken N1–C2, S4–H5; formed C3–H5
reaction energy: +11.8 ± 0.8 kcal/mol
barrier: 33.6 ± 0.8 kcal/mol

reactant: Nc1ccc([N:1]2C[CH:2]2[SH:4])[cH:3]c1
product: NC1=C[CH2:3]/C(=[N:1]/C[CH:2]=[S:4])C=C1
bonds: broken N1–C2, S4–H5; formed C3–H5
reaction energy: +13.7 ± 0.8 kcal/mol
barrier: 34.9 ± 0.8 kcal/mol

reactant: Nc1ccc(N2[CH2:1][CH:2]2S)cc1
product: Nc1ccc(/[N+]([CH2-:1])=[CH:2]/S)cc1
bonds: broken C1–C2
reaction energy: +16.8 ± 0.8 kcal/mol
barrier: 42.4 ± 0.8 kcal/mol

reactant: Nc1ccc([N:2]2[CH2:1][CH:3]2S)cc1
product: Nc1ccc(/[N:2]=[C:3](\S)[CH3:1])cc1
bonds: broken C1–N2, C3–H4; formed C1–H4
reaction energy: -26.5 ± 0.8 kcal/mol
barrier: 56.6 ± 2.2 kcal/mol

reactant: Nc1ccc([N:2]2[CH2:1][CH:3]2S)[cH:4]c1
product: NC1=C[CH2:4]/C(=[N:2]\[CH:1]=[CH:3]\S)C=C1
bonds: broken C1–H5, N2–C3; formed C4–H5
reaction energy: +7.2 ± 0.8 kcal/mol
barrier: 58.6 ± 0.8 kcal/mol